Isomers by computed energy, kJ/mol (gas phase, no zero-point energy; best shapes found; ±3 kJ/mol)

isomer,energy
C[C@@]1(N)O[C@H](Cl)[C@@]1(F)Br,0
C[C@](N)(Br)[C@@]1(F)O[C@@H]1Cl,12
C[C@@]1(N)O[C@@]1(F)[C@H](Cl)Br,13